Lowest calculated barriers found (electronic energies, gas phase; relative to separate molecules; products apart, ions in contact; closed-shell steps only)

Start: CCC(C)=C=C(O)CO

| product | barrier (kcal/mol) | reaction energy (kcal/mol) |
|---|---|---|
| CC/C(C)=C\C1(O)CO1 | 46 ± 1 | -4 ± 1 |
| CC/C(C)=C/C(=O)CO | 50 ± 1 | -28 ± 1 |
| C=O.CCC(C)C#CO | 53 ± 1 | 32 ± 1 |
| C=C(C#CCO)CC.O | 72 ± 1 | 15 ± 1 |
| CCC1(C)C=C(O)CO1 | 77 ± 1 | -24 ± 1 |
| CCC(C)C1=C(O)CO1 | 80 ± 1 | 5 ± 1 |
| CC.CC#CC(=O)CO | 84 ± 1 | 10 ± 1 |

Start: C=C/C=C/OC.CN=C=N

| product | barrier (kcal/mol) | reaction energy (kcal/mol) |
|---|---|---|
| CO/C=C/C(C)N(C)C#N | 28 ± 1 | -22 ± 1 |
| COC1C=CCC(=N)N1C | 30 ± 1 | -38 ± 1 |
| C=CCC(OC)N(C)C#N | 33 ± 1 | -21 ± 1 |
| C=CCC(N=C=NC)OC | 44 ± 1 | -15 ± 1 |

Start: CS(=O)(=O)C1=CC(=O)NC1=O.FB(F)F

| product | barrier (kcal/mol) | reaction energy (kcal/mol) |
|---|---|---|
| CS(=O)(OB(F)F)=C1C(=O)NC(=O)C1F | 31 ± 1 | 29 ± 1 |

Start: CS.N=C=NC[N+](=O)[O-]

| product | barrier (kcal/mol) | reaction energy (kcal/mol) |
|---|---|---|
| C[SH]=O.N=C=NCN=O | 63 ± 1 | 19 ± 1 |
| CO[N+](=O)CN=C=N.[SH-] | 69 ± 2 | 48 ± 2 |
| CON(CN=C=N)OS | 81 ± 2 | 20 ± 1 |